Calculated reaction energies (gas phase, electronic energies; products apart; machine-learned potential)

reactant: [C-]#[N+]O/C=C/F
product: [C-]#[N+]C(F)C=O
reaction energy: -62.5 ± 0.4 kcal/mol

reactant: [C-]#[N+]O/C=C/F
product: Fc1cnoc1
reaction energy: -62.0 ± 0.4 kcal/mol

reactant: [C-]#[N+]O/C=C/F
product: C#N.O=C=CF
reaction energy: -47.8 ± 0.4 kcal/mol

reactant: [C-]#[N+]O/C=C/F
product: C#CF.C#[N+][O-]
reaction energy: 25.8 ± 0.4 kcal/mol


reactant: COC(C)(N)C=S
product: C/C(N)=C/S.C=O
reaction energy: 7.4 ± 0.5 kcal/mol

reactant: COC(C)(N)C=S
product: CO[C@@]1(C)N[C@@H]1S
reaction energy: 12.9 ± 0.5 kcal/mol

reactant: COC(C)(N)C=S
product: CC(=N)C=S.CO
reaction energy: 13.0 ± 0.5 kcal/mol


reactant: C=CC(C)/C=N/C
product: C=NC1[C@@H](C)[C@@H]1C
reaction energy: 6.1 ± 0.5 kcal/mol

reactant: C=CC(C)/C=N/C
product: C=N[C@@H]1[C@H](C)[C@@H]1C
reaction energy: 7.4 ± 0.5 kcal/mol

reactant: C=CC(C)/C=N/C
product: C=N[C@H]1[C@H](C)[C@@H]1C
reaction energy: 6.5 ± 0.5 kcal/mol

reactant: C=CC(C)/C=N/C
product: C=C/C(C)=C\NC
reaction energy: -0.8 ± 0.5 kcal/mol

reactant: C=CC(C)/C=N/C
product: C=C/C(C)=C/NC
reaction energy: -1.7 ± 0.5 kcal/mol

reactant: C=CC(C)/C=N/C
product: C#C.C/C=C/NC
reaction energy: 43.5 ± 0.5 kcal/mol


reactant: N#CC1=CNCO1
product: C=[NH+]/C=C(\[O-])C#N
reaction energy: 8.7 ± 0.5 kcal/mol

reactant: N#CC1=CNCO1
product: N#CC1[CH-][NH+]=CO1
reaction energy: 35.3 ± 0.5 kcal/mol

reactant: N#CC1=CNCO1
product: C=N/C=C(\O)C#N
reaction energy: -1.0 ± 0.5 kcal/mol


reactant: O=C(S)[BH2-][O+]1C=CC2=C1CS2
product: C=C1C(=S)C=C[O+]1[BH2-]C(=O)S
reaction energy: -20.0 ± 0.8 kcal/mol

reactant: O=C(S)[BH2-][O+]1C=CC2=C1CS2
product: OC(=S)[BH2-][O+]1C=CC2=C1CS2
reaction energy: 0.6 ± 0.8 kcal/mol

reactant: O=C(S)[BH2-][O+]1C=CC2=C1CS2
product: O=C(S)[BH-]1C2C=C3SCC3[O+]12
reaction energy: -11.6 ± 0.8 kcal/mol

reactant: O=C(S)[BH2-][O+]1C=CC2=C1CS2
product: BOC1=C(/C=C\C(=O)S)SC1
reaction energy: -43.4 ± 0.8 kcal/mol


reactant: C=C(CC)OC#CCC
product: C=C=CC.CCC=C=O
reaction energy: 1.6 ± 0.4 kcal/mol

reactant: C=C(CC)OC#CCC
product: C=C(CC)C(=C=O)CC
reaction energy: -38.3 ± 0.4 kcal/mol

reactant: C=C(CC)OC#CCC
product: CC[C@@]12[C]O[C@]1(CC)C2
reaction energy: 34.6 ± 0.4 kcal/mol

reactant: C=C(CC)OC#CCC
product: CCC#CCC(=O)CC
reaction energy: -29.5 ± 0.4 kcal/mol